Computed reactions and barriers (gas phase, no zero-point energy; reactants and products apart; closed-shell steps only)

C1NO[C@@H:4]2[C@H]1[O:5]2.N[C:1]1([NH2:2])C[CH:3]1Cl>>N[C:1](C[C@H:3](Cl)[C@@H:4]1ONC[C@@H]1[OH:5])=[NH:2]
broken C1–C3, N2–H6, C4–O5; formed C3–C4, H6–O5
energy change -57 ± 1 kcal/mol, barrier 47 ± 1 kcal/mol

C1[C@@H]2O[C@@H]2[O:4][NH:3]1.NC1(N)[CH2:1][CH:2]1Cl>>NC1(N)[CH2:1][O:4][C@H]2O[C@H]2C[NH:3][C@@H:2]1Cl
broken C1–C2, N3–O4; formed C1–O4, C2–N3
energy change -61 ± 1 kcal/mol, barrier 80 ± 2 kcal/mol

NC(O)C1=C[CH2:1][O:2]1>>NC(O)C(C=[CH2:1])=[O:2]
broken C1–O2
energy change -29 ± 1 kcal/mol, barrier 27 ± 1 kcal/mol

C1=C([CH:2]([NH2:1])[OH:3])OC1>>C1=C([CH:2]=[O:3])OC1.[NH3:1]
broken N1–C2, O3–H4; formed N1–H4
energy change 12 ± 1 kcal/mol, barrier 42 ± 1 kcal/mol

C1=C([CH:2]([NH2:1])[OH:3])OC1>>C1=C([CH:2]=[NH:1])OC1.[OH2:3]
broken N1–H4, C2–O3; formed O3–H4
energy change 13 ± 1 kcal/mol, barrier 54 ± 1 kcal/mol

NC(O)[C:1]1=[CH:2][CH2:3][O:4]1>>NC(O)[C:1]#[CH:2].[CH2:3]=[O:4]
broken C1–O4, C2–C3
energy change 24 ± 1 kcal/mol, barrier 72 ± 1 kcal/mol